Easiest reactions found, calculated (gas phase, no zero-point energy; relative to separate molecules; from a machine-learned potential, ±0.5 kcal/mol)

From C=CCN=C=N.O

| product | reaction energy (kcal/mol) | barrier (kcal/mol) |
|---|---|---|
| C=CC/N=C(/N)O | -22.2 | 38.5 |
| CC(O)CN=C=N | -17.8 | 53.8 |
| N=C=NCCCO | -13.9 | 58.6 |